Easiest reactions found, calculated (gas phase, electronic energies; reactants and products apart; closed-shell steps only)

Reactant: O=C(CP)CCl
Product: OC1(CCl)CP1
Reaction energy: 48 ± 2 kJ/mol
Barrier: 215 ± 2 kJ/mol

Reactant: O=C(CP)CCl
Product: C=C(CCl)OP
Reaction energy: 34 ± 2 kJ/mol
Barrier: 219 ± 2 kJ/mol

Reactant: O=C(CP)CCl
Product: O/C(=C/Cl)CP
Reaction energy: 43 ± 2 kJ/mol
Barrier: 278 ± 2 kJ/mol

Reactant: O=C(CP)CCl
Product: O/C(=C/P)CCl
Reaction energy: 34 ± 2 kJ/mol
Barrier: 280 ± 2 kJ/mol

Reactant: O=C(CP)CCl
Product: PCC1(Cl)CO1
Reaction energy: 100 ± 2 kJ/mol
Barrier: 293 ± 2 kJ/mol

Reactant: O=C(CP)CCl
Product: C=P.O=CCCl
Reaction energy: 132 ± 2 kJ/mol
Barrier: 297 ± 9 kJ/mol

Reactant: O=C(CP)CCl
Product: C=P.O[C]CCl
Reaction energy: 324 ± 2 kJ/mol
Barrier: 336 ± 2 kJ/mol

Reactant: O=C(CP)CCl
Product: ClCC1CPO1
Reaction energy: 1 ± 2 kJ/mol
Barrier: 346 ± 2 kJ/mol

---

Reactant: COC(C)(ON)C(C)(C)N
Product: C=O.CC(=O)C(C)(C)N.N
Reaction energy: -93 ± 3 kJ/mol
Barrier: 259 ± 9 kJ/mol

Reactant: COC(C)(ON)C(C)(C)N
Product: C=C(OC)C(C)(C)N.NO
Reaction energy: 71 ± 3 kJ/mol
Barrier: 262 ± 3 kJ/mol

Reactant: COC(C)(ON)C(C)(C)N
Product: C=C(ON)C(C)(C)N.CO
Reaction energy: 82 ± 3 kJ/mol
Barrier: 287 ± 3 kJ/mol

---

Reactant: C=NSN.O1[C@@H]2[SiH2][C@H]12
Product: CN(SN)[Si@@H]1[C@@H]2O[C@@H]21
Reaction energy: -186 ± 2 kJ/mol
Barrier: 135 ± 2 kJ/mol